Calculated reactions (gas phase, electronic energies; products apart; machine-learned potential, ±0.6 kcal/mol)

reactant: C[C:1]1(N)C=C[O:2][N:3]=[CH:4]1
product: C/[C:1](N)=C\C=[O:2].[N:3]#[CH:4]
bonds: broken C1-C4, O2-N3
barrier: 25.5 kcal/mol
reaction energy: -22.8 kcal/mol

reactant: C[C:1]1([NH2:2])C=C[O:3][N:4]=[CH:5]1
product: C/[C:1](=C/C=[O:3])[C:5]#[N:4].[NH3:2]
bonds: broken C1-N2, O3-N4, C5-H6; formed N2-H6
barrier: 61.6 kcal/mol
reaction energy: -27.5 kcal/mol

reactant: CC1([NH2:1])C=CO[N:2]=[CH:3]1
product: C[C@]12C=CO[NH:2][C@H:3]1[NH:1]2
bonds: broken N1-H4; formed N1-C3, N2-H4
barrier: 73.0 kcal/mol
reaction energy: 23.6 kcal/mol

reactant: C1=C[C:2]([CH3:1])([NH2:3])C=NO1
product: C1=C[C:2](=[CH2:1])C=NO1.[NH3:3]
bonds: broken C1-H4, C2-N3; formed N3-H4
barrier: 73.8 kcal/mol
reaction energy: 9.8 kcal/mol

reactant: CC1([NH2:1])C=NO[CH:3]=[CH:2]1
product: C[C@@]12C=NO[CH2:3][C@@H:2]1[NH:1]2
bonds: broken N1-H4; formed N1-C2, C3-H4
barrier: 85.9 kcal/mol
reaction energy: 13.8 kcal/mol

reactant: N#C/[C:3](O[CH:2]=[CH2:1])=C(\Br)C=[CH2:4]
product: N#C[C@:3]12O[C@H:2]1[CH2:1][CH2:4]C=C2Br
bonds: formed C1-C4, C2-C3
barrier: 37.0 kcal/mol
reaction energy: -15.2 kcal/mol

reactant: C=CO/[C:1](C#N)=C(/Br)C=[CH2:2]
product: C=CO[C:1]1(C#N)C(Br)=C[CH2:2]1
bonds: formed C1-C2
barrier: 50.5 kcal/mol
reaction energy: 9.8 kcal/mol

reactant: C=C/[C:4](Br)=C(/C#N)[O:3][CH:2]=[CH2:1]
product: C=C[CH:4](Br)C(C#N)=[O:3].[CH:1]#[CH:2]
bonds: broken C1-H5, C2-O3; formed C4-H5
barrier: 62.8 kcal/mol
reaction energy: 29.0 kcal/mol

reactant: C/C(=C\S)C1=C[S:1][CH2:2]1
product: C/C(=C\S)C(C=[S:1])=[CH2:2]
bonds: broken S1-C2
barrier: 29.4 kcal/mol
reaction energy: 1.7 kcal/mol